Loss of acetone, calculated barrier (gas phase, no zero-point energy; closed-shell steps only; machine-learned potential, ±0.6 kcal/mol)

(barrier; kcal/mol)
CC(C#N)C(C)(C)O>>CC(C)=O.CCC#N  86.7
CC(C)(O)C(C)(S)C[SiH3]>>CC(C)=O.CC(S)C[SiH3]  90.5
CC(C)OC(N)=S>>CC(C)=O.NC=S  84.2
CC(C#N)C(C)(C)O>>CC(C)=O.CC=C=N  52.7
C=C=CCN=C=CC(C)(C)O>>C=C=CCN=C=C.CC(C)=O  64.2
COC[C@H](F)[C@H](N)C(C)(C)O>>CC(C)=O.COCC(F)CN  84.7
CC(C)(O)/N=C/C1CN1>>CC(C)=O.N=CC1CN1  75.3